Calculated reactions (gas phase, no zero-point energy; closed-shell steps only; from a machine-learned potential, ±0.03 eV)

reaction, barrier (eV)
CCNCSS>>C=NCC.SS  1.72
CCNCSS>>CCNSCS  3.03
CCNCSS>>C=C.NCSS  3.27
CCC(C)(C)CC(C)(O)CO>>C.CCC(C)(C)CC(=O)CO  3.73
CCC(C)(C)CC(C)(O)CO>>C=O.CCC(C)(C)CC(C)O  4.28
CCC(C)(C)CC(C)(O)CO>>CCC(C)(C)/C=C(/C)O.CO  4.86
C=C(N)C(C)(COC)NC>>CNC(C)(COC)C(C)=N  2.80
C=C(N)C(C)(COC)NC>>CN[C@@]1(C)COC[C@@]1(C)N  3.35
C=CSCC(O)CC>>C=C(O)CC.CC=S  2.11
C=CSCC(O)CC>>CC[C@@H]1CS[C@H](C)O1  2.51
C=CSCC(O)CC>>C=CS/C=C/CC.O  3.03
C=CSCC(O)CC>>C=CSC/C=C/C.O  3.27
C=CSCC(O)CC>>C=CSC.CCC=O  4.00
C=CSCC(O)CC>>C=CSCC=O.CC  4.01
C=CSCC(O)CC>>CC[C@@]1(O)CS[C@@H]1C  4.10
C=CCC(=C)[BH2-][NH+]1C=C(P)N1C>>C=CCC(=C)[BH2-]/[NH+]=C\C(P)=N\C  1.14
C#C[C@@H](NN)[C@@](N)(O)S>>C#CC(NN)C(N)=O.S  1.22
C#C[C@@H](NN)[C@@](N)(O)S>>C#C[C@@H](NN)[C@@]([NH3+])(O)[S-]  1.28
C#C[C@@H](NN)[C@@](N)(O)S>>C#CC(NN)C(=N)O.S  1.28
C#C[C@@H](NN)[C@@](N)(O)S>>C#CC(NN)C(N)=S.O  1.45
C#C[C@@H](NN)[C@@](N)(O)S>>C#CC(NN)C(=O)S.N  1.81
C#C[C@@H](NN)[C@@](N)(O)S>>C=C=CNN.NC(=O)S  1.83
C=C=CO/C(O)=C/F>>C#CCC(F)C(=O)O  0.95
C=C=CO/C(O)=C/F>>C=C=CO.O=C=CF  2.17
C=C=CO/C(O)=C/F>>CC1=CO/C(=C/F)O1  2.34
CCC1=NC(C)[SiH2]C1>>C/C=C1\C[SiH2]C(C)N1  2.92
CCC1=NC(C)[SiH2]C1>>C=C[SiH2]CC(=N)CC  2.92
CCC1=NC(C)[SiH2]C1>>C.CCC1=C[SiH2]C=N1  3.33
CCC1=NC(C)[SiH2]C1>>CCC1=C[SiH2]C(C)N1  3.48